Computed barriers and reaction energies (gas phase, no zero-point energy; products apart; closed-shell steps only; machine-learned potential, ±0.6 kcal/mol)

reactant: CC1OC/C1=[C:1](/[NH2:2])[F:3]
product: CC1OCC1=[C:1]=[NH:2].[FH:3]
bonds: broken C1–F3, N2–H4; formed F3–H4
reaction energy: 20.4 kcal/mol
barrier: 56.5 kcal/mol

reactant: N/C(F)=C1/C[O:3][CH:2]1[CH3:1]
product: N/C(F)=C(/C[OH:3])[CH:2]=[CH2:1]
bonds: broken C1–H4, C2–O3; formed O3–H4
reaction energy: -13.3 kcal/mol
barrier: 62.1 kcal/mol

reactant: F/C(=C1\CO[CH:2]1[CH3:1])[NH2:3]
product: FC(C1=[CH:2]OC1)=[NH:3].[CH4:1]
bonds: broken C1–C2, N3–H4; formed C1–H4
reaction energy: 12.5 kcal/mol
barrier: 68.0 kcal/mol